Calculated reaction energies (gas phase, electronic energies; reactants and products apart; closed-shell steps only)

C=C1OC(C)C(C)(C)C1=C
  CC1OC2=C(CC2)C1(C)C   ΔE 27.0 ± 0.4 kcal/mol  (ring closure (ring of 4))
  C=CC(C)(C)C(=C)C(C)=O   ΔE 6.0 ± 0.4 kcal/mol
  C=COC(=C)C(C)=C(C)C   ΔE 23.2 ± 0.5 kcal/mol
  C=C1O[C@H](C)[C@]2(C)C[C@]12C   ΔE 3.9 ± 0.4 kcal/mol
  C=CC(=C)OC(C)C(=C)C   ΔE 20.6 ± 0.4 kcal/mol

CC(S)ON.N[C@H]1C[C@H]1Cl
  CC(Cl)[C]N.CC(S)ON   ΔE 19.6 ± 0.7 kcal/mol

CNNC#CCCP
  C=N.N=C=CCCP   ΔE -16.4 ± 0.6 kcal/mol
  C=C=CNNC.C=P   ΔE 22.1 ± 0.6 kcal/mol
  C/N=N/C=C/CCP   ΔE -27.2 ± 0.6 kcal/mol

C#CCSC1OC1=C
  C#CC/[S+]=C\C(=C)[O-]   ΔE 6.1 ± 2.1 kcal/mol  (ring opening)
  C#CC/[S+]=C/C(=C)[O-]   ΔE 6.1 ± 2.1 kcal/mol  (ring opening)
  C=C=COC(=C)C=S   ΔE -15.1 ± 0.6 kcal/mol
  C=C1OC1=S.C=C=C   ΔE 17.3 ± 0.6 kcal/mol
  C#CCCC(=O)C=S   ΔE -34.2 ± 0.6 kcal/mol

BCC#N.C#COC=S
  BC=C=NC(=C)OC=S   ΔE -35.9 ± 0.6 kcal/mol  (addition)

C/N=C(\N)C=N.C=C=C1SB1S
  C=N[C@](N)(C=N)C(=C)[C@H]1SB1S   ΔE -23.8 ± 0.8 kcal/mol  (addition)